Computed reactions, easiest found (gas phase, no zero-point energy; products apart)

reaction, reaction energy, barrier (kJ/mol)
CO[C@]1(C)[C@@H](N)O[C@@H]1O>>CO/C(C)=C/N.O=CO,+7 ± 3,163 ± 3
CO[C@]1(C)[C@@H](N)O[C@@H]1O>>CO[C@@](C)(C=O)[C@@H](N)O,-26 ± 3,187 ± 3
CO[C@]1(C)[C@@H](N)O[C@@H]1O>>CO/C(C)=C\O.NC=O,+1 ± 3,233 ± 3
CO[C@]1(C)[C@@H](N)O[C@@H]1O>>CO[C@@H](C)[C@@H](O)OC=N,-33 ± 3,403 ± 3
CCC(=O)C(O)C=S>>CCC(=O)[C@H]1S[C@@H]1O,-1 ± 2,192 ± 2
CCC(=O)C(O)C=S>>CC=C=O.O/C=C\S,+113 ± 2,193 ± 2
CCC(=O)C(O)C=S>>CCC(=O)/C(O)=C\S,-13 ± 2,212 ± 2
CCC(=O)C(O)C=S>>CC=C=O.O/C=C/S,+129 ± 2,217 ± 2
CCC(=O)C(O)C=S>>CC/C(O)=C(\O)C=S,+5 ± 2,224 ± 2
CCC(=O)C(O)C=S>>C[C@H]1SC[C@@H](O)C1=O,-66 ± 2,244 ± 9
CCC(=O)C(O)C=S>>C/C=C1\O[C@H](S)[C@H]1O,+91 ± 2,255 ± 2
CCC(=O)C(O)C=S>>C=S.CCC(=O)C=O,+104 ± 2,421 ± 2
CCC(=O)C(O)C=S>>CCC=O.O=CC=S,+99 ± 2,428 ± 2
C[C@@H](C[C@@]1(F)CN1)[C@H](C)S>>C[C@@H](CC1=NC1)[C@H](C)S.F,+77 ± 3,222 ± 3
C[C@@H](C[C@@]1(F)CN1)[C@H](C)S>>C/N=C(\F)C[C@H](C)[C@H](C)S,-71 ± 3,258 ± 3
C[C@@H](C[C@@]1(F)CN1)[C@H](C)S>>C[C@@H](/C=C(\F)CN)[C@H](C)S,-30 ± 3,307 ± 3
C[C@@H](C[C@@]1(F)CN1)[C@H](C)S>>C[C@@H](/C=C(/F)CN)[C@H](C)S,-31 ± 3,311 ± 3
C[C@@H](C[C@@]1(F)CN1)[C@H](C)S>>C.C[C@H](C=S)C[C@@]1(F)CN1,+86 ± 3,383 ± 9
CC1=C(F)C(Br)=C2CC2C1>>C=C1C(Br)=C(F)[C@]2(C)C[C@H]12,-87 ± 3,101 ± 3
CC1=C(F)C(Br)=C2CC2C1>>CC1=C[C@H]2C[C@@H]2C(Br)=C1F,+53 ± 3,200 ± 3
CC1=C(F)C(Br)=C2CC2C1>>CC1CC2=C(C2)C(Br)=C1F,+69 ± 3,242 ± 3
CC1=C(F)C(Br)=C2CC2C1>>C=C1C[C@H]2C[C@H]2C(Br)=C1F,-95 ± 3,321 ± 3